Computed reactions, easiest found (gas phase, no zero-point energy; reactants and products apart; closed-shell steps only)

# CCC1=C(C)ON1.CSN1C=CO1

| product | barrier (kcal/mol) | reaction energy (kcal/mol) |
|---|---|---|
| CCC1=NO[C@@]1(C)[C@H]1CN(SC)O1 | 23.0 ± 0.9 | -45.4 ± 0.9 |

# CCP(C)CC(C)(F)Br

| product | barrier (kcal/mol) | reaction energy (kcal/mol) |
|---|---|---|
| Br.CCP(C)/C=C(/C)F | 46.9 ± 0.7 | +19.9 ± 0.7 |
| Br.C=C(F)CP(C)CC | 51.0 ± 0.7 | +22.4 ± 0.7 |
| CCP(C)/C=C(/C)Br.F | 62.8 ± 0.6 | +14.8 ± 0.6 |
| C=C(Br)CP(C)CC.F | 63.9 ± 0.7 | +17.2 ± 0.6 |
| C=PCC.CC(C)(F)Br | 97.5 ± 0.6 | +28.5 ± 0.6 |
| CP[C@@H](C)C[C@@](C)(F)Br | 118.8 ± 2.1 | +6.2 ± 0.6 |

# CCCC(CC)(CO)SC

| product | barrier (kcal/mol) | reaction energy (kcal/mol) |
|---|---|---|
| C.CCC[C@@]1(CC)S[C@@H]1O | 86.7 ± 2.1 | +10.7 ± 0.7 |
| C=O.CCCC(CC)SC | 89.2 ± 0.7 | +19.9 ± 0.7 |
| C/C=C(/CCC)SC.CO | 113.8 ± 0.7 | +24.2 ± 0.7 |
| CCCSC(C)(CC)CO | 122.3 ± 2.1 | -2.5 ± 0.7 |

# CCC(C)/C(C)=C(\N)O

| product | barrier (kcal/mol) | reaction energy (kcal/mol) |
|---|---|---|
| CCC(C)C(C)=C=O.N | 41.9 ± 0.6 | +14.0 ± 0.6 |
| CC[C@@H](C)[C@H](C)C(N)=O | 48.4 ± 0.7 | -22.2 ± 0.6 |
| CC[C@@H](C)[C@@H](C)C(N)=O | 50.5 ± 0.6 | -22.6 ± 0.6 |
| CC[C@@H](C)[C@@H](C)C(=N)O | 65.8 ± 0.6 | -11.1 ± 0.6 |

# CC1NPN1S.O=C1C=COC1

| product | barrier (kcal/mol) | reaction energy (kcal/mol) |
|---|---|---|
| C[C@@H]1NP([C@@H]2COCC2=O)N1S | 34.9 ± 1.1 | -19.3 ± 0.8 |

# C=CC1=NC1C

| product | barrier (kcal/mol) | reaction energy (kcal/mol) |
|---|---|---|
| C=CN=C=CC | 51.9 ± 0.4 | -6.0 ± 0.4 |
| [C-]#[N+]C(C)C=C | 56.8 ± 0.4 | -13.1 ± 0.4 |
| C=C[C]/N=C\C | 57.5 ± 2.0 | +13.4 ± 0.4 |
| C/C=C1N=C/1C | 80.5 ± 0.5 | +7.2 ± 0.4 |
| C=C1C(=N)C1C | 85.5 ± 2.0 | +11.3 ± 0.4 |
| C/C=C1N=C\1C | 93.6 ± 0.4 | +6.7 ± 0.4 |
| CC/C=C1C=N\1 | 102.5 ± 0.5 | +16.6 ± 0.4 |

# CO/C(CCO)=C(/F)Cl

| product | barrier (kcal/mol) | reaction energy (kcal/mol) |
|---|---|---|
| C=C(OC)C(F)Cl.C=O | 43.7 ± 0.6 | +13.4 ± 0.6 |
| C=C/C(OC)=C(\F)Cl.O | 70.0 ± 0.6 | +9.8 ± 0.6 |
| CC(F)(Cl)C(=O)CCO | 73.8 ± 0.7 | -32.6 ± 0.6 |
| CO[C@@H]1CCO[C@@]1(F)Cl | 78.6 ± 0.6 | -21.1 ± 0.6 |
| CO.OCC=C=C(F)Cl | 83.3 ± 0.6 | +33.7 ± 0.6 |
| C=O.CO/C(C)=C(/F)Cl | 94.5 ± 0.6 | +19.3 ± 0.6 |
| CO/C(Cl)=C(/F)CCO | 107.9 ± 0.7 | -3.2 ± 0.6 |

# CC1(C)OC1(Br)C(F)=S

| product | barrier (kcal/mol) | reaction energy (kcal/mol) |
|---|---|---|
| CC(C)(Br)C(=O)C(F)=S | 31.3 ± 0.6 | -17.7 ± 0.6 |
| C=C(C)O/C(Br)=C(/F)S | 39.0 ± 0.7 | +8.4 ± 0.6 |
| CC(C)=[O+]/C(Br)=C(/F)[S-] | 39.9 ± 0.6 | +26.6 ± 0.6 |
| CC(C)(F)C(=O)C(=S)Br | 46.7 ± 0.6 | -18.2 ± 0.6 |